Lowest calculated barriers found (electronic energies, gas phase; products apart; closed-shell steps only; machine-learned potential)

CCCC1(C)C=C(N)CC1
* CCCC1(C)CCC(=N)C1, ΔE = -2.2 ± 0.7 kcal/mol, Ea = 73.0 ± 0.7 kcal/mol  ([1,3] hydrogen shift)
* CCC/C(C)=C/C1(N)CC1, ΔE = 27.9 ± 0.7 kcal/mol, Ea = 77.5 ± 2.1 kcal/mol  ([1,3] shift of a group)
* CCCC(C)(C=C=N)CC, ΔE = 24.2 ± 0.7 kcal/mol, Ea = 101.5 ± 0.7 kcal/mol

* * *

CSC(S)SCCN
* CS.NCCSC=S, ΔE = 12.0 ± 0.6 kcal/mol, Ea = 38.4 ± 0.6 kcal/mol  (loss of methanethiol)
* CSC=S.NCCS, ΔE = 11.1 ± 0.6 kcal/mol, Ea = 39.7 ± 0.6 kcal/mol
* C=CN.CSC(S)S, ΔE = 20.5 ± 0.6 kcal/mol, Ea = 71.2 ± 0.7 kcal/mol
* CSCCN.S=CS, ΔE = 15.3 ± 0.6 kcal/mol, Ea = 74.3 ± 0.6 kcal/mol
* C=N.[CH2-][SH+]C(S)SC, ΔE = 78.8 ± 0.6 kcal/mol, Ea = 77.3 ± 0.6 kcal/mol
* CSC(=S)SCCN.[H][H], ΔE = 18.7 ± 0.6 kcal/mol, Ea = 86.4 ± 0.6 kcal/mol  (loss of hydrogen)